Isomers by computed energy, kcal/mol (gas phase, electronic energies; best shapes found; ±0.7 kcal/mol)

isomer,energy
CC1=CC(N)(F)CCC1,0.0
CC1(F)C=C(N)CCC1,0.6
CC1(F)C=C([NH3+])[CH-]CC1,63.6

isomer,energy
C/C(=C/O)C(=O)C(=N)C=O,0.0
CC1=CONC(C=O)C1=O,30.7
C=C1C(=O)[C@@H]2NO[C@H]1[C@@H]2O,41.9